Isomers, calculated energies in kcal/mol (electronic energies, gas phase; best shapes found; machine-learned potential, ±0.7 kcal/mol)

CCC1=C[C@H](C)[C@H](C)N1C  0.0
CC/C(=N\C)C1[C@H](C)[C@H]1C  16.9
C=CC(C)/C=C(/CC)NC  17.3
CC[C-]([NH2+]C)C1CC=C1C  84.7

C[C@H]1SC[C@H](O)[C@H]1CCl  0.0
C[C@@H](O)[C@@H](/C=C/S)CCl  18.5
C=C[C@H](CCl)[C@@H](O)CS  19.3
C[C@H]1O[C@@H](CS)[C@H]1CCl  24.7

OC1CP=C(/C(Cl)=C\F)C1  0.0
OC1C=C(/C(Cl)=C\F)PC1  3.2
OC1(/C(Cl)=C\F)CC=CP1  10.0
C=C(PCC=O)/C(Cl)=C\F  16.9
C=CCPC(=O)/C(Cl)=C\F  17.2
F/C=C(/Cl)[C@]12C[C@H](CP1)O2  23.8

C=C(CCl)OCC  0.0
CCO/C=C(/C)Cl  2.0
C=CC(Cl)OCC  2.5
CCO/C(C)=C\Cl  2.9
C=C(Cl)COCC  5.2
CCO[C@H]1C[C@H]1Cl  15.1